Lowest calculated barriers found (electronic energies, gas phase; reactants and products apart; closed-shell steps only; from a machine-learned potential)

**FOC1CC=N1.OB1OCC1=S**
- OB1OC[C@H]1S[C@H]1CC(OF)=N1: activation energy 21.3 ± 0.9 kcal/mol, energy change -35.6 ± 0.8 kcal/mol


**C=C=CC1CO1.C=P**
- C#C[C@H](PC)[C@H]1CO1: activation energy 16.4 ± 0.6 kcal/mol, energy change -27.3 ± 0.6 kcal/mol
- PCCC#CC1CO1: activation energy 20.7 ± 0.6 kcal/mol, energy change -24.2 ± 0.6 kcal/mol
- C=C[C@H](P=C)[C@H]1CO1: activation energy 35.1 ± 0.6 kcal/mol, energy change -37.2 ± 0.6 kcal/mol


**CC#CC(O)CN(C)C**
- C/C=C1/OC1CN(C)C: activation energy 78.8 ± 0.6 kcal/mol, energy change 7.0 ± 0.6 kcal/mol
- C#CC.CN(C)CC=O: activation energy 86.7 ± 0.6 kcal/mol, energy change 17.4 ± 0.6 kcal/mol
- CC1=C(O)C1CN(C)C: activation energy 88.6 ± 2.1 kcal/mol, energy change 18.3 ± 0.6 kcal/mol
- CC#CC=O.CN(C)C: activation energy 92.3 ± 0.7 kcal/mol, energy change 17.0 ± 0.6 kcal/mol


**C=C=CC(F)F.O=CO**
- C=C(CC(F)F)OC=O: activation energy 32.7 ± 0.6 kcal/mol, energy change -26.9 ± 0.6 kcal/mol
- C#CC(C(O)O)C(F)F: activation energy 39.8 ± 0.7 kcal/mol, energy change -0.2 ± 0.6 kcal/mol
- O=COC/C=C\C(F)F: activation energy 40.4 ± 0.6 kcal/mol, energy change -22.7 ± 0.6 kcal/mol
- C=CC(OC=O)C(F)F: activation energy 42.1 ± 0.7 kcal/mol, energy change -24.2 ± 0.6 kcal/mol
- OC(O)CC#CC(F)F: activation energy 42.4 ± 0.7 kcal/mol, energy change 1.3 ± 0.6 kcal/mol
- C#CC(OCO)C(F)F: activation energy 60.9 ± 0.7 kcal/mol, energy change 14.7 ± 0.6 kcal/mol